Calculated reactions (gas phase, no zero-point energy; relative to separate molecules; closed-shell steps only)

product, barrier (kcal/mol)

From CC1(C)NC(=O)CCP1
CC1(C)N=C(O)CCP1	40.4 ± 0.6  ([1,3] hydrogen shift)
CC(C)=PCCC(=N)O	63.4 ± 0.6
CC1(C)NC(O)=CCP1	64.0 ± 0.6  ([1,3] hydrogen shift)
CC(C)(N)PCC=C=O	77.3 ± 0.6
CC(C)(NC=O)P1CC1	87.4 ± 2.1
C.CC1=NC(=O)CCP1	105.4 ± 0.6  (loss of methane)
CCPC(C)(C)N=C=O	105.5 ± 0.6

From CO[C@@]1(C)[C@@H](C)C[C@@H]1S
CO[C@@H](C)[C@@H](C)CC=S	66.5 ± 0.6
COC(C)(C=S)C(C)C	67.3 ± 0.6
C=C1[C@@H](C)C[C@@H]1S.CO	71.5 ± 0.6  (loss of methanol)
CO[C@]1(C)C=C[C@@H]1C.S	78.7 ± 0.7  (loss of hydrogen sulfide)
CC(=O)[C@@H](C)C[C@@H](C)S	101.4 ± 2.1
C=C(OC)C(S)CCC	101.4 ± 0.7

From CC(Br)SC=N.CPOC(O)F
CC(Br)SC=N.CPOC=O.F	20.3 ± 0.9  (loss of hydrogen fluoride)

From COCc1ccc(C(N)=O)s1
COCc1ccc(C(=N)O)s1	45.6 ± 0.8  ([1,3] hydrogen shift)
C=C1CC=C(C(N)=O)S1.C=O	60.4 ± 0.8  (loss of formaldehyde)
COCc1cccs1.N=C=O	74.1 ± 0.8  (loss of isocyanic acid)
COCC1=CCC(C(=N)[O-])=[S+]1	74.7 ± 0.8  ([1,4] hydrogen shift)
C.NC(=O)c1ccc(C=O)s1	89.2 ± 2.1  (loss of methane)